Calculated reactions, lowest barriers found (gas phase, no zero-point energy; reactants and products apart; from a machine-learned potential)

Start: Br.O=CCc1ccccc1

| product | barrier (kcal/mol) | reaction energy (kcal/mol) | kind |
|---|---|---|---|
| OC(Br)Cc1ccccc1 | 17.3 ± 0.7 | -14.2 ± 0.7 | addition |
| O=CCC1(Br)C=CC=CC1 | 38.1 ± 0.8 | 13.7 ± 0.8 | addition |
| O=CCC1=CC=CC(Br)C1 | 41.1 ± 0.8 | 10.9 ± 0.8 | addition |
| Cc1ccccc1.O=CBr | 53.8 ± 0.7 | -0.4 ± 0.7 |  |

Start: Br.CC(=O)c1ccccc1

| product | barrier (kcal/mol) | reaction energy (kcal/mol) | kind |
|---|---|---|---|
| CC(O)(Br)c1ccccc1 | 16.3 ± 0.7 | -6.1 ± 0.7 | addition |
| CC(=O)C1(Br)C=CCC=C1 | 39.7 ± 0.8 | 16.9 ± 0.8 | addition |
| CC(=O)C1=CC=CCC1Br | 41.9 ± 0.8 | 10.8 ± 0.8 | addition |
| CC(=O)C1(Br)C=CC=CC1 | 42.4 ± 0.9 | 15.8 ± 0.8 | addition |
| CC(=O)C1=CC=CC(Br)C1 | 44.4 ± 0.8 | 10.5 ± 0.8 | addition |
| CC(=O)C1=CCC(Br)C=C1 | 44.7 ± 0.8 | 11.7 ± 0.8 | addition |
| CC(=O)[C@H]1C=CC=C[C@@H]1Br | 46.0 ± 0.8 | 16.1 ± 0.8 | addition |

Start: Br.CC#CC(C)=O

| product | barrier (kcal/mol) | reaction energy (kcal/mol) | kind |
|---|---|---|---|
| CC(O)=C=C(C)Br | 13.4 ± 0.5 | -8.7 ± 0.6 | addition |
| CC#CC(C)(O)Br | 19.9 ± 0.5 | -7.8 ± 0.5 | addition |
| CC(=O)/C=C(\C)Br | 35.7 ± 0.5 | -32.5 ± 0.5 | addition |
| C/C=C(/Br)C(C)=O | 41.1 ± 0.5 | -29.4 ± 0.5 | addition |

Start: Cl.O=CCc1ccccc1

| product | barrier (kcal/mol) | reaction energy (kcal/mol) | kind |
|---|---|---|---|
| OC(Cl)Cc1ccccc1 | 22.9 ± 0.7 | -12.7 ± 0.7 | addition |
| O=CCC1(Cl)C=CCC=C1 | 43.2 ± 0.8 | 17.3 ± 0.7 | addition |
| O=CCC1(Cl)C=CC=CC1 | 46.1 ± 0.8 | 16.6 ± 0.7 | addition |
| O=CCC1=CC=CCC1Cl | 46.9 ± 0.8 | 13.4 ± 0.7 | addition |
| O=CC[C@H]1C=CC=C[C@@H]1Cl | 48.8 ± 0.8 | 17.4 ± 0.7 | addition |
| O=CC[C@@H]1C=C[C@@H](Cl)C=C1 | 49.2 ± 0.8 | 17.3 ± 0.7 | addition |
| O=CCC1=CC=CC(Cl)C1 | 50.2 ± 0.7 | 14.0 ± 0.7 | addition |
| O=CCC1=CC(Cl)CC=C1 | 51.3 ± 0.7 | 15.1 ± 0.7 | addition |
| Cc1ccccc1.O=CCl | 54.3 ± 0.7 | 0.4 ± 0.7 |  |

Start: C=CCC=O.Cl

| product | barrier (kcal/mol) | reaction energy (kcal/mol) | kind |
|---|---|---|---|
| C=CCC(O)Cl | 22.8 ± 0.4 | -13.1 ± 0.4 | addition |
| CC(Cl)CC=O | 34.8 ± 0.4 | -21.8 ± 0.4 | addition |
| O=CCCCCl | 40.5 ± 0.4 | -20.8 ± 0.4 | addition |
| C=C/C=C\O.Cl | 51.1 ± 0.5 | 3.3 ± 0.4 |  |

Start: CC(N)=O.Cl

| product | barrier (kcal/mol) | reaction energy (kcal/mol) | kind |
|---|---|---|---|
| CC(N)(O)Cl | 13.6 ± 0.3 | 3.9 ± 0.3 | addition |
| CC(=O)Cl.N | 21.2 ± 0.3 | 8.8 ± 0.3 |  |
| C.Cl.N=C=O | 61.4 ± 0.3 | 13.4 ± 0.4 | loss of methane |